Easiest reactions found, calculated (gas phase, electronic energies; products apart; from a machine-learned potential)

reactant: C[C@@H](P)[C@@H](C)SS
product: CC(P)C(C)[SH]=S
barrier: 186 ± 2 kJ/mol
reaction energy: 83 ± 2 kJ/mol

reactant: C[C@@H](P)[C@@H](C)SS
product: C=CC(C)P.SS
barrier: 293 ± 2 kJ/mol
reaction energy: 110 ± 2 kJ/mol

reactant: C[C@@H](P)[C@@H](C)SS
product: CC(=S)C(C)P.S
barrier: 296 ± 9 kJ/mol
reaction energy: 82 ± 2 kJ/mol

reactant: C[C@@H](P)[C@@H](C)SS
product: CC=P.CCSS
barrier: 354 ± 2 kJ/mol
reaction energy: 95 ± 2 kJ/mol

reactant: C[C@@H](P)[C@@H](C)SS
product: C[C@@H](P)S[C@@H](C)S
barrier: 359 ± 2 kJ/mol
reaction energy: 31 ± 2 kJ/mol

reactant: C[C@@H](P)[C@@H](C)SS
product: C.CC(C=P)SS
barrier: 381 ± 9 kJ/mol
reaction energy: 78 ± 2 kJ/mol


reactant: CCN1CCOS1
product: C=O.C=[N+]([S-])CC
barrier: 135 ± 2 kJ/mol
reaction energy: 89 ± 2 kJ/mol

reactant: CCN1CCOS1
product: C1COSN1.C=C
barrier: 335 ± 2 kJ/mol
reaction energy: 92 ± 2 kJ/mol


reactant: CSC1NO1
product: CSNC=O
barrier: 136 ± 8 kJ/mol
reaction energy: -236 ± 1 kJ/mol